Isomers, calculated energies in eV (gas phase, no zero-point energy; best shapes found; from a machine-learned potential)

C=C([SiH3])C(=O)CC  0.00
CCC(=O)C(C)=[SiH2]  0.69 ± 0.02
CCC1=C([SiH3])CO1  0.98 ± 0.02
CCC1=[O+][CH-]C1[SiH3]  2.97 ± 0.02

---

C=C1CC(C)C(C)=CS1  0.00
C=C1CC(C)C(=C)CS1  0.19 ± 0.03
C=C1CC(C)CC=CS1  0.27 ± 0.03
C=C1C[C@H](C)[C@@H]2C[C@@H]2S1  0.57 ± 0.03
C=C=C[C@H](C)[C@@H]1C[C@@H]1S  1.94 ± 0.03
CC(=S)CC(C)C1C=C1  2.33 ± 0.03

---

CC(=O)COC(=O)/C=C/[Si](C)(C)C  0.00
C[Si](C)(C)/C=C/C(=O)O/C=C/CO  0.74 ± 0.04
C[Si](C)(C)/C=C/C(=O)OCC1CO1  1.18 ± 0.04
[CH2-]/[O+]=C\COC(=O)/C=C/[Si](C)(C)C  3.10 ± 0.04

---

CO[C@H]1OC(=O)[C@H]1C  0.00
C=CC(=O)OCOC  0.32 ± 0.01
C=C=C(O)OCOC  2.21 ± 0.01